Calculated barriers (gas phase, no zero-point energy; relative to separate molecules; closed-shell steps only; machine-learned potential)

reactant: CC(C)COC[O:1][CH3:2].[CH:3]#[N:4]
product: CC(C)COC[O:1]/[CH:3]=[N:4]\[CH3:2]
bonds: broken O1-C2; formed O1-C3, C2-N4
barrier: 324 ± 3 kJ/mol

reactant: C#[N:2].COCOC[CH:1](C)C
product: [CH][NH:2][C:1](C)(C)COCOC
bonds: broken C1-H3; formed C1-N2, H3-N2
barrier: 374 ± 3 kJ/mol

reactant: COCOC[CH:1](C)C.[CH:2]#[N:3]
product: COCOC[C:1](C)(C)[CH:2]=[NH:3]
bonds: broken C1-H4; formed C1-C2, H4-N3
barrier: 380 ± 3 kJ/mol

reactant: COCOCC(C)[CH3:1].[CH:2]#[N:3]
product: COCOCC(C)[CH2:1][CH:2]=[NH:3]
bonds: broken C1-H4; formed C1-C2, H4-N3
barrier: 402 ± 3 kJ/mol

* * *

reactant: N#Cc1ccc(/C=C/[CH:1](C=[O:2])C(F)(F)F)cc1
product: N#Cc1ccc(/C=C/[C:1](=C/[OH:2])C(F)(F)F)cc1
bonds: broken C1-H3; formed O2-H3
barrier: 272 ± 5 kJ/mol

* * *

reactant: CC[CH:3]([O:2]C#[CH:1])[SH:4]
product: C(=[CH2:1])=[O:2].CC[CH:3]=[S:4]
bonds: broken O2-C3, S4-H5; formed C1-H5
barrier: 99 ± 2 kJ/mol

reactant: C[CH2:4][CH:3](S)[O:2]C#[CH:1]
product: C(=[CH2:1])=[O:2].C/[CH:4]=[CH:3]/S
bonds: broken O2-C3, C4-H5; formed C1-H5
barrier: 128 ± 2 kJ/mol